Calculated reactions (gas phase, no zero-point energy; reactants and products apart; from a machine-learned potential, ±0.6 kcal/mol)

reactant: CN(C)[C:1](C)=[NH:2].C[NH:3]C
product: CN(C)[C:1](C)([NH2:2])[N:3](C)C
bonds: broken N3-H4; formed C1-N3, N2-H4
barrier: 44.4 kcal/mol
reaction energy: -5.7 kcal/mol

reactant: CN(C)[C:1](=N)[CH3:2].C[NH:3]C
product: CN(C)[C:1](=N)[N:3](C)C.[CH4:2]
bonds: broken C1-C2, N3-H4; formed C1-N3, C2-H4
barrier: 74.8 kcal/mol
reaction energy: -5.4 kcal/mol

reactant: CS(=O)C[CH:1]=[NH:2].C[NH:3]C
product: CS(=O)C[CH:1]([NH2:2])[N:3](C)C
bonds: broken N3-H4; formed C1-N3, N2-H4
barrier: 33.6 kcal/mol
reaction energy: -17.6 kcal/mol